Lowest calculated barriers found (electronic energies, gas phase; reactants and products apart; from a machine-learned potential)

From C=C(SC)C([SiH3])=S
  CS/C(C)=C1/[SiH2]S1   Ea = 42.7 ± 0.5 kcal/mol, reaction energy -16.7 ± 0.5 kcal/mol
  C=C(SC)C(=[SiH2])S   Ea = 51.2 ± 2.1 kcal/mol, reaction energy 17.3 ± 0.5 kcal/mol  ([1,3] hydrogen shift)
  C=C(SC)C1[SiH2]S1   Ea = 53.0 ± 0.5 kcal/mol, reaction energy -19.3 ± 0.5 kcal/mol
  C=C1SC1([SiH3])SC   Ea = 61.6 ± 2.1 kcal/mol, reaction energy 4.0 ± 0.5 kcal/mol

From CC(S)=C(N)N.O[C@H]1C(=S)[C@H]1Cl
  C[C@@]([S-])(S[C@H]1[C@H](O)[C@@H]1Cl)C(N)=[NH2+]   Ea = -2.1 ± 0.8 kcal/mol, reaction energy -32.2 ± 0.8 kcal/mol  (addition)
  C[C@](S)(C(N)=[NH2+])[C@@]1([S-])[C@@H](Cl)[C@H]1O   Ea = -0.1 ± 0.8 kcal/mol, reaction energy -29.0 ± 0.8 kcal/mol  (addition)
  C[C@@](S)(S[C@H]1[C@H](O)[C@@H]1Cl)C(=N)N   Ea = 10.1 ± 0.8 kcal/mol, reaction energy -38.5 ± 0.9 kcal/mol  (addition)

From C=C(C)CSN(C)OC
  C=C(C)CSNC.C=O   Ea = 44.5 ± 2.1 kcal/mol, reaction energy -18.5 ± 0.6 kcal/mol  (loss of formaldehyde)
  C=C(C)COC.CN=S   Ea = 56.5 ± 0.7 kcal/mol, reaction energy 6.5 ± 2.1 kcal/mol